Easiest calculated reactions found for C#CCC(=O)Cl, by partner (gas phase, electronic energies; relative to separate molecules; machine-learned potential, ±3 kJ/mol)

| partner | products | barrier (kJ/mol) | reaction energy (kJ/mol) |
|---|---|---|---|
| vinyl alcohol | C#CCC(O)(Cl)CC=O | 78 | -86 |
| N,N-dimethylvinylamine | CC(C=C=CC(=O)Cl)N(C)C | 87 | -109 |
| isoprene | CC1=CCC=C(CC(=O)Cl)C1 | 103 | -262 |
| boron trifluoride | C#CCC(F)(Cl)OB(F)F | 107 | 20 |
| methylamine | C#CCC(O)(Cl)NC | 108 | -39 |
| methyl vinyl ether | C#C/C=C(\Cl)OC(C)OC | 120 | -19 |